Calculated reactions, lowest barriers found (electronic energies, gas phase; products apart; machine-learned potential)

COC(C)C(C)=N

| product | reaction energy (kcal/mol) | barrier (kcal/mol) | kind |
|---|---|---|---|
| C/C=C(\C)N.C=O | 16 ± 1 | 54 ± 1 | loss of formaldehyde |
| C=C(N)C(C)OC | 3 ± 1 | 67 ± 1 | [1,3] hydrogen shift |
| CO/C(C)=C(\C)N | 5 ± 1 | 71 ± 1 | [1,3] hydrogen shift |
| C.COC(C)C#N | 7 ± 1 | 95 ± 2 | loss of methane |
| CC#N.CCOC | 7 ± 1 | 101 ± 1 |  |